Isomers, calculated energies in kJ/mol (electronic energies, gas phase; best shapes found; ±2 kJ/mol)

isomer,energy
C[C@H]1CCC[C@@H](N)O1,0
CCCC(C)OC=N,42
CC(N)CCCC=O,46
C/C=C/CCC(N)O,67
CC(O)CCCC=N,68

isomer,energy
C#CC(C)(C=O)C(=C)C,0
C#C[C@]1(C)C(=C)C[C@H]1O,51
C=C(C)C1OC=C=C1C,127